Computed reactions, easiest found (electronic energies, gas phase; products apart; machine-learned potential)

Reactant: CS/C=N/SC(Br)C[SiH3]
Product: CSCN1[SiH2]CC(Br)S1
Barrier: 49.9 ± 0.6 kcal/mol
Reaction energy: -25.0 ± 0.6 kcal/mol

Reactant: CS/C=N/SC(Br)C[SiH3]
Product: CS/C=N/SC([SiH3])CBr
Barrier: 51.8 ± 0.7 kcal/mol
Reaction energy: -1.4 ± 0.6 kcal/mol

Reactant: CS/C=N/SC(Br)C[SiH3]
Product: CSC=N.[SiH3]CC(=S)Br
Barrier: 55.7 ± 0.6 kcal/mol
Reaction energy: 9.7 ± 0.6 kcal/mol

Reactant: CS/C=N/SC(Br)C[SiH3]
Product: CSCN=S.[SiH3]/C=C/Br
Barrier: 65.2 ± 0.6 kcal/mol
Reaction energy: 46.5 ± 2.1 kcal/mol

Reactant: CS/C=N/SC(Br)C[SiH3]
Product: CS/C=N\[SiH2]CC(S)Br
Barrier: 68.1 ± 2.1 kcal/mol
Reaction energy: -23.3 ± 0.6 kcal/mol